Computed reactions and their energies (gas phase, electronic energies; relative to separate molecules; ±0.8 kcal/mol)

Start: C=C(N)OC=N.S=C(Br)C1CS1

| product | reaction energy (kcal/mol) |
|---|---|
| N=COC(=N)CS[C@@H](Br)[C@@H]1CS1 | -24.4 |
| C=C(NS[C@@H](Br)[C@@H]1CS1)OC=N | -8.0 |